Ring closure (ring of 4): 12 computed examples (electronic energies, gas phase; closed-shell steps only; ±0.6 kcal/mol)

(barrier, reaction energy; kcal/mol)
C=N/C=C(/C)N | CC1(N)C=NC1 | 55.2 | +14.5
C=CC#CN(C)C(=C)C | C=C(C)N(C)C1=C=CC1 | 63.4 | +44.2
C/C(F)=C(Cl)/N=C\N | C[C@@]1(F)C(Cl)=N[C@H]1N | 54.3 | +6.9
C=C=N/C(C)=C\N=C | C=NC1C(=C)N=C1C | 44.9 | -2.0
C=N/C(=C/C)CBr | CC1CN=C1CBr | 36.8 | +1.7
C=CC1=C(F)CCC12CC2 | FC12CC=C1C1(CC2)CC1 | 55.4 | +18.6
C=C(F)/C(=C/OC)CO | COC1CC(F)=C1CO | 39.0 | +11.0
C=N/C(O)=C(/O)CO | OCC1(O)CN=C1O | 35.8 | +1.8
C#CC(C)(S)C(=C)/C(O)=C/N | C#C[C@@](C)(S)C1=C(O)[C@@H](N)C1 | 33.8 | +5.8
CN/C=C(/C)C=O | CNC1OC=C1C | 43.8 | +30.5
C=C1PCC(C)C1=C=N | CC1CPC2=C1C(=N)C2 | 40.5 | +5.1
C=NC(=C=NCC)/C=C/C | C/C=C/C1=NC/C1=N\CC | 25.3 | -11.6